Computed reactions, easiest found (gas phase, no zero-point energy; products apart; closed-shell steps only)

{
  "reactant": "N=C=C1CO1",
  "reactions_kcal_mol": [
    {
      "product": "C=C([O-])C#[NH+]",
      "reaction_energy": -11.0,
      "barrier": 27.2,
      "error": 2.0,
      "type": "ring opening"
    },
    {
      "product": "N#CC1CO1",
      "reaction_energy": -40.4,
      "barrier": 69.6,
      "error": 0.4
    }
  ]
}
{
  "reactant": "CCSCC1C=C1C",
  "reactions_kcal_mol": [
    {
      "product": "C=C/C=C(/C)SCC",
      "reaction_energy": -34.9,
      "barrier": 64.3,
      "error": 2.1
    },
    {
      "product": "C=C.CC1=CC1CS",
      "reaction_energy": 25.0,
      "barrier": 76.9,
      "error": 2.1,
      "type": "loss of ethylene"
    }
  ]
}
{
  "reactant": "C[C@@]12C[C@@](O)(C1)C(=O)NN2",
  "reactions_kcal_mol": [
    {
      "product": "C[C@@]12C[C@@](O)(C1)C(O)=NN2",
      "reaction_energy": 10.9,
      "barrier": 49.7,
      "error": 0.7,
      "type": "[1,3] hydrogen shift"
    },
    {
      "product": "CC1(NN[C]O)CC(=O)C1",
      "reaction_energy": 46.5,
      "barrier": 56.6,
      "error": 0.7
    },
    {
      "product": "C=C1CC(O)(C(=O)NN)C1",
      "reaction_energy": 14.3,
      "barrier": 79.7,
      "error": 0.7
    },
    {
      "product": "CC1=CC(O)(C(=O)NN)C1",
      "reaction_energy": 14.6,
      "barrier": 82.2,
      "error": 0.7
    },
    {
      "product": "CC1=NNC(=O)C(C)(O)C1",
      "reaction_energy": -20.4,
      "barrier": 83.1,
      "error": 0.7
    },
    {
      "product": "CC1(C)CC(=O)C(=O)NN1",
      "reaction_energy": -7.4,
      "barrier": 84.1,
      "error": 0.7
    },
    {
      "product": "C[C@@]12C[C@@](O)(C1)[C@]1(O)NN21",
      "reaction_energy": 41.2,
      "barrier": 87.7,
      "error": 0.7
    }
  ]
}